Computed reactions, easiest found (electronic energies, gas phase; relative to the pair in contact; products in contact; from a machine-learned potential, ±2 kJ/mol)

From C=C=CCC(=O)O.[Cl-]

| product | barrier (kJ/mol) | reaction energy (kJ/mol) | kind |
|---|---|---|---|
| [CH2-]/C(Cl)=C/CC(=O)O | 118 | 116 | addition |
| C#CCCl.C=C([O-])O | 251 | 203 |  |
| C=C=CCCl.O=[C-]O | 284 | 263 | substitution at carbon |